Calculated relative energies of isomers, kcal/mol (gas phase, electronic energies; best shapes found; ±0.6 kcal/mol)

CCOC(F)/C=C(\S)C=O < CCO[C@H](F)[C@H]1COC1=S < CCOC(F)C(=C=S)CO < CCOC(F)C1=C(S)OC1
0, 5, 15, 27

COC(C)/C(F)=C(\Br)C=O < CCOC/C(F)=C(\Br)C=O < C[C@H]1OC[C@@]1(F)/C(Br)=C\O
0, 4, 5

CCC1CCCN1 < C=NC(CC)CC < [CH]NC(CC)CC
0, 10, 47

CC1=C(C(C)C)C(=O)CCC1 < C=C1CCCC(O)=C1C(C)C < CC1=C(C(C)C)C(O)=CCC1 < CC1=C(C(C)C)[C@]2(O)C[C@@H]2C1
0, 13, 14, 26

CCC(=N)OC(C)O < CC/C(=N\O)C(C)O < CC/C(=N/O)C(C)O < C=CC(O)(CC)NO < CC[C@]1(NO)O[C@@H]1C
0, 33, 35, 46, 56

CC1[BH2-][N+](C)=CC1 < BN(C)CCC=C < [BH3-]/[N+](C)=C\CC=C < [BH3-][N+](=C)[C@H]1C[C@H]1C
0, 1, 26, 35

C[C@H]1CCCC[C@]1(C)C=O < C=C(C=O)C(C)CCCC < CCCCC(C)C(C)=C=O < C=CC(C)(C=O)CCCC < C/C=C\CCC/C(C)=C\O
0, 19, 22, 23, 29

CC=C=C(C)C(C)CCl < C=C=C(CC)C(C)CCl < CCC1=C(C)C1(C)CCl
0, 2, 13

CC(C)C(C)C(N)=O < CCC(C)CC(N)=O < CC(C)C(C)C(=N)O < C[C@H]1C[C@@](N)(O)[C@@H]1C
0, 1, 11, 27

CCN(C)COC(=O)F < C[C@H]1N(C)CO[C@]1(O)F < CCN1COC(O)(F)C1 ≈ CN(CO)CCC(=O)F
0, 4, 5, 5